Computed reactant, transition state and product (electronic energies, gas phase; from a machine-learned potential, ±3 kJ/mol)

C#COC(F)=C=C(C)C#C → C#CC(C)(C#CF)C=C=O ([3,3] sigmatropic shift)

Reactant (Å):
C 3.10 0.40 -0.09
C 2.59 -0.69 -0.04
O 2.07 -1.89 0.00
C 0.70 -1.94 0.00
F 0.35 -3.22 0.06
C -0.13 -0.94 -0.03
C -0.93 0.10 -0.10
C -1.41 0.67 -1.41
C -1.39 0.74 1.09
C -1.80 1.31 2.07
H 3.56 1.35 -0.12
H -2.50 0.65 -1.44
H -1.09 1.71 -1.49
H -1.01 0.11 -2.25
H -2.16 1.80 2.94

Transition state (Å), 119 kJ/mol above it:
C 1.58 0.42 -0.08
C 2.01 -0.76 -0.04
O 1.82 -1.98 -0.03
C 0.14 -2.31 0.00
F 0.13 -3.59 0.04
C -0.59 -1.28 -0.03
C -0.44 0.10 -0.10
C -0.78 0.78 -1.41
C -0.76 0.85 1.09
C -1.04 1.53 2.05
H 1.80 1.46 -0.01
H -1.87 0.84 -1.50
H -0.38 1.79 -1.43
H -0.38 0.21 -2.24
H -1.28 2.10 2.91

Product (Å), at -86 kJ/mol:
C 1.43 0.33 -0.11
C 2.24 -0.71 -0.08
O 2.96 -1.62 -0.05
C -0.70 -2.42 0.00
F -0.99 -3.66 0.04
C -0.44 -1.25 -0.02
C -0.08 0.17 -0.09
C -0.69 0.80 -1.36
C -0.62 0.88 1.09
C -1.07 1.49 2.03
H 1.87 1.31 -0.14
H -1.77 0.73 -1.33
H -0.40 1.84 -1.42
H -0.31 0.27 -2.23
H -1.46 2.02 2.86

Bond lengths, start to saddle to product (Å; atoms in order): O3–C4 1.38, 1.71, 3.75; C1–C7 4.04, 2.05, 1.52